Calculated start, saddle point and product (gas phase, electronic energies; machine-learned potential, ±3 kJ/mol)

CC1CCNCC1=C=O → C=C(C=O)C(C)CC=N

20
reactant, positions in Å
C -1.4 0.3 -1.5
C -0.9 0.4 -0.0
C -0.8 -1.1 0.5
C 0.7 -1.6 0.3
N 1.6 -0.8 1.1
C 1.3 0.6 1.2
C 0.4 1.1 0.1
C 0.8 2.0 -0.8
O 1.2 2.8 -1.5
H -1.5 1.3 -1.9
H -2.4 -0.1 -1.5
H -0.8 -0.2 -2.1
H -1.7 0.9 0.6
H -1.5 -1.7 0.1
H -0.9 -1.1 1.6
H 0.7 -2.6 0.5
H 0.9 -1.5 -0.8
H 2.5 -0.9 0.6
H 2.2 1.2 1.3
H 0.7 0.7 2.1

20
transition state, 238 kJ/mol above the reactant
C -1.8 0.6 -1.1
C -0.9 0.4 0.1
C -0.6 -1.2 0.3
C 0.8 -1.5 0.2
N 1.5 -0.8 1.2
C 1.2 0.7 1.3
C 0.4 1.1 0.1
C 1.1 0.8 -1.1
O 1.6 1.3 -2.0
H -2.0 1.7 -1.2
H -2.7 0.1 -1.0
H -1.3 0.3 -2.0
H -1.5 0.7 1.0
H -1.2 -1.8 -0.5
H -1.0 -1.5 1.3
H 1.2 -2.3 -0.2
H 1.0 -0.5 -1.1
H 2.5 -0.9 1.1
H 2.1 1.2 1.4
H 0.6 0.9 2.2

20
product, 24 kJ/mol relative to the reactant
C -1.4 0.1 -1.3
C -0.8 0.3 0.2
C -0.6 -1.1 0.9
C 0.5 -1.9 0.2
N 1.6 -2.2 0.9
C 0.5 2.2 1.0
C 0.4 1.2 0.2
C 1.5 0.9 -0.8
O 2.5 1.6 -0.9
H -1.6 1.1 -1.7
H -2.3 -0.4 -1.2
H -0.7 -0.5 -1.9
H -1.6 0.8 0.8
H -1.5 -1.6 0.9
H -0.3 -0.9 1.9
H 0.3 -2.3 -0.8
H 1.4 -0.0 -1.4
H 2.2 -2.8 0.3
H 1.4 2.8 1.0
H -0.3 2.5 1.7

Changing bonds at start, saddle and product (Å; atoms numbered as listed): C4-H17 1.10, 1.66, 2.71; N5-C6 1.47, 1.57, 4.52; C8-H17 3.46, 1.26, 1.10


C=CC1=NC(C)(N)OC1 → C=C/C(CO)=N/C(C)=N

19
reactant, positions in Å
C 1.1 -3.0 -0.8
C 1.5 -1.8 -0.5
C 0.6 -0.7 -0.2
N 0.9 0.5 0.0
C -0.3 1.3 0.4
C -0.5 2.4 -0.5
N -0.1 1.7 1.7
O -1.4 0.3 0.3
C -0.9 -0.9 -0.0
H 1.9 -3.8 -1.1
H 0.1 -3.3 -0.7
H 2.5 -1.5 -0.6
H 0.3 3.1 -0.5
H -1.4 2.9 -0.3
H -0.6 2.0 -1.6
H -1.0 2.2 2.0
H 0.1 1.0 2.4
H -1.4 -1.3 -0.9
H -1.1 -1.6 0.8

19
transition state, 184 kJ/mol above the reactant
C 1.1 -3.1 -0.6
C 1.3 -1.8 -0.6
C 0.3 -0.8 -0.2
N 0.7 0.5 -0.2
C 0.0 1.5 0.3
C -0.1 2.7 -0.6
N -0.3 1.7 1.6
O -1.8 -0.1 0.7
C -1.1 -1.2 0.3
H 1.9 -3.8 -1.0
H 0.2 -3.5 -0.3
H 2.3 -1.3 -0.9
H 0.6 3.5 -0.4
H -1.1 3.1 -0.6
H 0.1 2.4 -1.7
H -0.7 2.5 1.8
H -0.9 0.8 1.8
H -1.5 -1.7 -0.5
H -0.9 -1.9 1.1

19
product, 55 kJ/mol relative to the reactant
C 1.3 -3.0 -0.6
C 1.4 -1.6 -0.6
C 0.4 -0.7 -0.1
N 0.8 0.6 -0.1
C 0.0 1.6 0.4
C -0.2 2.7 -0.6
N -0.3 1.6 1.7
O -2.0 -0.3 0.4
C -0.9 -1.3 0.3
H 2.1 -3.6 -1.0
H 0.4 -3.5 -0.4
H 2.4 -1.2 -0.8
H 0.8 3.1 -0.9
H -0.7 3.6 -0.1
H -0.7 2.3 -1.4
H -0.7 2.5 1.9
H -1.7 0.3 1.2
H -1.3 -1.9 -0.5
H -0.8 -1.8 1.2

Changing bonds at start, saddle and product (Å; atoms numbered as listed): C5-O8 1.45, 2.48, 2.78; N7-H17 1.01, 1.07, 2.02; O8-H17 2.64, 1.65, 0.97